Isomers, calculated energies in kcal/mol (electronic energies, gas phase; best shapes found)

| isomer | energy |
|---|---|
| CC1=NOC(C)S1 | 0.0 |
| C/C=N/OC(C)=S | 11.6 ± 0.5 |
| C=C1NOC(C)S1 | 19.1 ± 0.5 |
| C=CO/N=C(/C)S | 19.3 ± 0.5 |
| C=CSC(C)N=O | 35.4 ± 0.5 |

---

| isomer | energy |
|---|---|
| CS/N=C(\O)CO | 0.0 |
| CSN/C(O)=C/O | 12.2 ± 0.5 |
| CS[NH2+]/C([O-])=C/O | 39.6 ± 0.5 |
| CS[N-]/C([OH2+])=C/O | 74.3 ± 0.5 |

---

| isomer | energy |
|---|---|
| CCC(C)OC(=O)CC(C)C | 0.0 |
| CC(C)CC(=O)[C@H](C)[C@@H](C)O | 10.9 ± 0.4 |
| CC(C)CC(=O)CCC(C)O | 11.6 ± 0.4 |

---

| isomer | energy |
|---|---|
| C[C@H]1O[SiH2]C[C@@H](C)O1 | 0.0 |
| CC(=O)OC(C)C[SiH3] | 21.4 ± 0.6 |
| C=C(O)OC(C)C[SiH3] | 48.1 ± 0.6 |

---

| isomer | energy |
|---|---|
| CC1(C)[C@H](N)S[C@@]1(F)S | 0.0 |
| CC(C)(C(F)=S)C(N)S | 1.1 ± 0.6 |
| CC(C)(C(F)=S)C([NH3+])[S-] | 18.9 ± 0.6 |

---

| isomer | energy |
|---|---|
| CC(C)(O)C/C=C/F | 0.0 |
| CC(C)=CC(F)CO | 0.0 |
| C/C(=C/F)C(C)(C)O | 0.4 ± 0.6 |
| CC(C)(O)[C@H]1C[C@@H]1F | 7.4 ± 0.6 |

---

| isomer | energy |
|---|---|
| C=CCC(N)ON | 0.0 |
| NOC(N)C1CC1 | 6.7 ± 0.5 |
| NOC([NH3+])[C-]1CC1 | 80.0 ± 0.5 |

---

| isomer | energy |
|---|---|
| CC1CC(S)=CS1 | 0.0 |
| CC(S)CC=C=S | 21.5 ± 0.5 |
| CC(S)CC#CS | 33.2 ± 0.5 |

---

| isomer | energy |
|---|---|
| C=C1CCCN=C1N | 0.0 |
| C=C1CCCNC1=N | 2.3 ± 0.6 |
| C=C(C#N)CCCN | 11.2 ± 0.6 |
| C=CCC(=C)C(=N)N | 16.7 ± 0.6 |
| C=CCCCNC#N | 19.5 ± 0.6 |
| C=C(C=N)CCC=N | 22.1 ± 0.6 |
| C=NC(=N)C(=C)CC | 23.5 ± 0.6 |
| CC12CCCN1C2=N | 28.1 ± 0.6 |

---

| isomer | energy |
|---|---|
| C=C1OCC1CO | 0.0 |
| C=C=C(CO)CO | 8.2 ± 0.3 |
| OC[C@]12CO[C@H]1C2 | 18.0 ± 0.3 |